Easiest reactions found, calculated (gas phase, no zero-point energy; reactants and products apart; closed-shell steps only)

reaction, barrier, reaction energy (kcal/mol)
C=CC(=O)C(C=C)C1N=N1 -> O=C=CCC/C=C/C1N=N1 | 47.0 ± 0.7 | +0.2 ± 0.7
C=CC(=O)C(C=C)C1N=N1 -> C=CC(=O)/C=C/CN1C=N1 | 48.3 ± 0.7 | +23.1 ± 0.7
C=CC(=O)C(C=C)C1N=N1 -> C=CC(=O)C1=CCN2NC12 | 58.3 ± 0.7 | -10.8 ± 0.7
C=CC(=O)C(C=C)C1N=N1 -> C=C=CC1N=N1.CC=C=O | 74.4 ± 0.7 | +36.0 ± 0.7
C=CC(=O)C(C=C)C1N=N1 -> C=CC=C1N=N1.CC=C=O | 74.8 ± 0.7 | +38.5 ± 0.7
C=CC(=O)C(C=C)C1N=N1 -> C/C=C/C1N=N1.C=C=C=O | 75.3 ± 0.8 | +39.2 ± 0.7
COC(C)(N)C(C)=C=C(C)N -> CC(=N)C(C)=C=C(C)N.CO | 52.4 ± 0.8 | +10.0 ± 0.8
COC(C)(N)C(C)=C=C(C)N -> CC#CC(C)N.COC(C)=N | 55.2 ± 0.8 | +10.2 ± 0.8
COC(C)(N)C(C)=C=C(C)N -> CO[C@@]1(C)N[C@](C)(N)C=C1C | 82.7 ± 0.8 | -27.1 ± 0.8
COC(C)(N)C(C)=C=C(C)N -> C.COC(C)(N)C(C)=C=C=N | 115.7 ± 0.8 | +24.1 ± 0.8
CC1CC(O)(O)C1 -> CC1CC(=O)C1.O | 47.5 ± 0.3 | +7.9 ± 0.3
CC1CC(O)(O)C1 -> CC(C)CC(=O)O | 65.6 ± 0.3 | -28.8 ± 0.3
CC1CC(O)(O)C1 -> CC1C=C(O)C1.O | 71.9 ± 0.3 | +22.2 ± 0.3
CC1CC(O)(O)C1 -> C=C(O)O.C=CC | 74.2 ± 2.0 | +22.4 ± 0.3
CN(C)CN=S.NC=C=CCO -> CN(CN=S)CC(/C=C/N)CO | 92.3 ± 2.2 | -38.3 ± 2.2
NC(=O)N1N=CS1.O=CC1CC1=O -> O=C1C[C@@H]1[C@H](O)NC(=O)N1N=CS1 | 42.4 ± 0.9 | -13.2 ± 0.9
C=C/C(N)=C(/F)OC=O -> N/C(=C/CC=O)C(=O)F | 33.6 ± 0.7 | -17.9 ± 0.6
C=C/C(N)=C(/F)OC=O -> C=CC(=N)C(=O)C=O.F | 38.8 ± 0.7 | +14.4 ± 0.6
C=C/C(N)=C(/F)OC=O -> NC1=CCC1(F)OC=O | 39.6 ± 0.6 | -2.5 ± 0.6
CC[C@@H](O)[C@@H]1CC[C@]1(C)O -> CC[C@@H](O)[C@@H]1CC=C1C.O | 68.7 ± 0.4 | +19.7 ± 0.4
CC[C@@H](O)[C@@H]1CC[C@]1(C)O -> CCC(O)CCCC(C)=O | 74.4 ± 0.4 | -13.7 ± 0.4
CC[C@@H](O)[C@@H]1CC[C@]1(C)O -> C.CC[C@@H](O)[C@@H]1CCC1=O | 91.3 ± 0.5 | +10.8 ± 0.4
CC[C@@H](O)[C@@H]1CC[C@]1(C)O -> CC1(O)CCC1.CCC=O | 91.9 ± 0.5 | +16.9 ± 0.4
CN/C=C(\OC#N)C(C)=O -> C/N=C/C(=O)C(C)=O.[C-]#[NH+] | 43.4 ± 0.7 | +21.4 ± 0.7
CN/C=C(\OC#N)C(C)=O -> CC(=O)c1cn(C)c(=N)o1 | 54.1 ± 0.7 | -28.0 ± 0.7